Computed reactions and barriers (gas phase, no zero-point energy; relative to separate molecules; ±3 kJ/mol)

reactant: CC(C)[C:1]#[N:2].c1c[cH:4][nH][cH:3]1
product: CC(C)[C:1]1=[N:2][C@H:3]2C=C[C@@H:4]1N2
bonds: formed C1–C4, N2–C3
reaction energy: 98 kJ/mol
barrier: 161 kJ/mol

reactant: CC(C)[C:1]#[N:2].c1cc[nH:3]c1
product: CC(C)[C:1](=[NH:2])[n:3]1cccc1
bonds: broken N3–H4; formed C1–N3, N2–H4
reaction energy: -32 kJ/mol
barrier: 253 kJ/mol

reactant: C[CH:1](C)C#N.c1c[cH:3][nH][cH:2]1
product: C[C:1](C)(C#N)[CH:2]1C=C[CH2:3]N1
bonds: broken C1–H4; formed C1–C2, H4–C3
reaction energy: 15 kJ/mol
barrier: 264 kJ/mol

reactant: CC(C)[C:1]#[N:2].c1c[nH:4]c[cH:3]1
product: CC(C)/[CH:1]=[N:2]/[CH:3]1C=C[N:4]=C1
bonds: broken N4–H5; formed C1–H5, N2–C3
reaction energy: 90 kJ/mol
barrier: 281 kJ/mol

reactant: C[CH:1](C)C#N.c1c[cH:2][cH:3][nH]1
product: C[C:1](C)(C#N)[CH:3]1NC=C[CH2:2]1
bonds: broken C1–H4; formed C1–C3, H4–C2
reaction energy: -1 kJ/mol
barrier: 348 kJ/mol